Computed reactions and their energies (gas phase, no zero-point energy; products apart; closed-shell steps only; ±0.6 kcal/mol)

# NOC1(F)CCCS1
1. F.NOC1=CCCS1; ΔE = 20.2 kcal/mol
2. NSCCCC(=O)F; ΔE = -37.1 kcal/mol
3. NO/C(F)=C\CCS; ΔE = 23.6 kcal/mol
4. C=CCC(F)(S)ON; ΔE = 19.3 kcal/mol
5. NOC(=S)CCCF; ΔE = 9.3 kcal/mol